Ring opening, calculated barrier and reaction energy (gas phase, no zero-point energy; machine-learned potential)

barrier, reaction energy in kcal/mol
- NO[C@H]1C=N[C@@H]1F → NO/C=C/N=C/F: 23 ± 1, -12 ± 1
- CC1=C(Br)CS1 → C=C(Br)C(C)=S: 28 ± 1, 0 ± 1
- CC1=C(O)C(C)(Br)N1C → C/N=C(C)/C(O)=C(\C)Br: 29 ± 1, -16 ± 1
- F[C@]12SN1C[C@H]2Br → FC1=S=NCC1Br: 32 ± 2, 1 ± 1
- C[C@]1(CN)N=C[C@@H]1Br → C/C(CN)=N\C=C\Br: 36 ± 1, -4 ± 1
- CSC(=O)C1=NCC1SN → C=N/C(=C\SN)C(=O)SC: 40 ± 1, -6 ± 1